Computed activation energies (gas phase, electronic energies; relative to separate molecules; closed-shell steps only; from a machine-learned potential)

**O=C1OCCS1.S=NC1CNC1**
  OC1(SN=C2CNC2)OCCS1   barrier 28.5 ± 2.2 kcal/mol  (addition)

**CC(C)N(C#N)CC=N**
  C=CC.N=C=NCC=N   barrier 54.8 ± 0.6 kcal/mol  (loss of propene)
  C=CNN=C=NC(C)C   barrier 57.5 ± 0.7 kcal/mol  ([3,3] sigmatropic shift)
  CC(C)N1CC=NC1=N   barrier 69.1 ± 0.6 kcal/mol
  C=CC.N#CNCC=N   barrier 73.0 ± 0.6 kcal/mol  (loss of propene)
  CC1CN[C]N1CC=N   barrier 73.4 ± 0.6 kcal/mol
  CC(C)N1[C]NN=CC1   barrier 73.8 ± 0.7 kcal/mol
  CC(C)N(C#N)/C=C/N   barrier 86.9 ± 0.6 kcal/mol  ([1,3] hydrogen shift)
  C#N.CC(C)N(C)C#N   barrier 93.7 ± 0.6 kcal/mol  (loss of hydrogen cyanide)

**CCOCOC(C)CC**
  C/C=C\C.CCOCO   barrier 72.7 ± 0.4 kcal/mol
  CCC(C)=O.CCOC   barrier 73.9 ± 0.4 kcal/mol
  CCCC.CCOC=O   barrier 92.5 ± 2.0 kcal/mol
  CC[C@@H](C)[C@H](C)OCO   barrier 97.8 ± 0.4 kcal/mol

**C/N=C(\F)SCl.C=C1COC1C**
  C=N[C@@](F)(C[C@@H]1CO[C@@H]1C)SCl   barrier 32.7 ± 0.9 kcal/mol  (addition)
  C=N[C@@](F)(C[C@@H]1CO[C@H]1C)SCl   barrier 32.9 ± 0.9 kcal/mol  (addition)
  C=N[C@@](F)(SCl)[C@@]1(C)CO[C@@H]1C   barrier 36.9 ± 0.8 kcal/mol  (addition)